Loss of methanol: 10 computed examples (electronic energies, gas phase; products apart; closed-shell steps only)

(barrier, reaction energy; kcal/mol)
- COC(O)N(C)CN → CN(C=O)CN.CO: 31.8 ± 0.6, -2.5 ± 0.6
- C=C(F)C(C)(NOC)OC → C=C(F)/C(C)=N/OC.CO: 53.0 ± 0.7, 1.7 ± 0.7
- COCC/C(C)=C/N → C=C/C(C)=C/N.CO: 70.5 ± 0.6, 10.8 ± 0.6
- C=C(OC)C(C)=O → C#CC(C)=O.CO: 77.9 ± 0.3, 38.0 ± 0.3
- COC1(C)CCC1=O → C=C1CCC1=O.CO: 69.7 ± 0.3, 18.3 ± 0.3
- CCC(N)(CO)C[SiH3] → CC/C(N)=C\[SiH3].CO: 101.2 ± 0.6, 18.4 ± 0.6
- CON(CCCl)C(C)O → CC(O)/N=C/CCl.CO: 57.3 ± 0.6, -16.9 ± 0.6
- CO[C@@H]1CNC(N)=C1[C@H](C)F → CC(F)C1=CCN=C1N.CO: 47.5 ± 0.8, 2.2 ± 0.8
- COC(C)=C=C1CN1 → CC#CC1=NC1.CO: 56.7 ± 0.6, 14.1 ± 0.6
- CNC(C)(CBr)OC → C=C(CBr)NC.CO: 53.3 ± 0.6, 15.1 ± 0.6